Computed reactions, easiest found (gas phase, no zero-point energy; products apart; ±0.7 kcal/mol)

From CC[C@@H](C)N(CC)[C@@H](N)O
- CCC(C)N(C=N)CC.O: activation energy 38.6 kcal/mol; ΔE = 1.2 kcal/mol
- CCC(C)N(C=O)CC.N: activation energy 41.5 kcal/mol; ΔE = -8.2 kcal/mol